Computed activation energies (electronic energies, gas phase; relative to separate molecules)

Reactions of B/C=C1\CC1C.C=C1OC1(C)Cl
  C=C(OB/C=C1\C[C@H]1C)[C@H](C)Cl   barrier 57 ± 4 kJ/mol
  B[C@H](C1=C[C@@H]1C)[C@@]1(C)O[C@]1(C)Cl   barrier 165 ± 4 kJ/mol  (addition)

Reactions of C[C@H](N(C)S)[C@@]1(O)CO1
  CC(C(=O)CO)N(C)S   barrier 159 ± 3 kJ/mol
  C/C(=C(\O)CO)N(C)S   barrier 238 ± 3 kJ/mol
  CO[C@]1(O)SN(C)[C@H]1C   barrier 249 ± 3 kJ/mol
  COC(=O)C(C)N(C)S   barrier 276 ± 3 kJ/mol

Reactions of CCC(C)(C)C(C)(N)OC
  CCC(C)(C)C(C)=N.CO   barrier 205 ± 3 kJ/mol  (loss of methanol)
  C=C(OC)C(C)(C)CC.N   barrier 310 ± 3 kJ/mol  (loss of ammonia)
  C.CCC(C)(C)C(=N)OC   barrier 386 ± 3 kJ/mol  (loss of methane)

Reactions of NC(=S)N[N+](=O)[O-]
  [NH2+]=C(S)N=[N+]([O-])[O-]   barrier 131 ± 2 kJ/mol  ([1,3] hydrogen shift)
  N=C=S.N=[N+]([O-])O   barrier 155 ± 2 kJ/mol
  NC(=S)/N=[N+](\[O-])O   barrier 181 ± 2 kJ/mol  ([1,3] hydrogen shift)
  N=C1NS1.O=NO   barrier 206 ± 4 kJ/mol
  N=[N+]([O-])OC(N)=S   barrier 221 ± 2 kJ/mol  ([1,3] shift of a group)
  N=C(N)SON=O   barrier 223 ± 9 kJ/mol  ([2,3] sigmatropic shift)